Calculated reactions, lowest barriers found (gas phase, electronic energies; products apart; machine-learned potential)

Reactions of CC[C@@](O)(F)[C@H](N=S)OC
* CCC(=O)F.CO/C=N/S, barrier 121 ± 9 kJ/mol; ΔE = -80 ± 9 kJ/mol
* C=O.CCC(O)(F)/C=N/S, barrier 140 ± 9 kJ/mol; ΔE = -20 ± 9 kJ/mol  (loss of formaldehyde)
* C/C=C(\O)F.CO/C=N/S, barrier 154 ± 9 kJ/mol; ΔE = 23 ± 9 kJ/mol
* CCC(=O)C(N=S)OC.F, barrier 187 ± 9 kJ/mol; ΔE = 47 ± 9 kJ/mol  (loss of hydrogen fluoride)
* CC[C@]1(F)OSN[C@@H]1OC, barrier 201 ± 9 kJ/mol; ΔE = -61 ± 9 kJ/mol
* CCC(O)(F)/C(=N\S)OC, barrier 206 ± 9 kJ/mol; ΔE = -92 ± 9 kJ/mol  ([1,3] hydrogen shift)

Reactions of CC1(F)C=CC(N)=N1
* CC1=NC(N)=CC1F, barrier 149 ± 2 kJ/mol; ΔE = 38 ± 2 kJ/mol  ([1,5] shift of a group)
* CC1C=C(N)N=C1F, barrier 191 ± 2 kJ/mol; ΔE = 20 ± 2 kJ/mol  ([1,5] shift of a group)
* CC1(F)C=CC(=N)N1, barrier 220 ± 2 kJ/mol; ΔE = -5 ± 2 kJ/mol  ([1,3] hydrogen shift)
* Cn1c(N)ccc1F, barrier 275 ± 2 kJ/mol; ΔE = 34 ± 2 kJ/mol  ([1,5] shift of a group)
* C[C@@]1(F)[C@@H]2CC(=N)N21, barrier 393 ± 3 kJ/mol; ΔE = 172 ± 2 kJ/mol
* C=CC(C)(F)N=C=N, barrier 396 ± 2 kJ/mol; ΔE = 86 ± 2 kJ/mol

Reactions of C=C(F)C(F)(CO)PCl
* C=C(F)C(Cl)(CO)PF, barrier 168 ± 3 kJ/mol; ΔE = -26 ± 3 kJ/mol
* C/C(F)=C(\F)PCl.C=O, barrier 202 ± 3 kJ/mol; ΔE = 86 ± 3 kJ/mol  (loss of formaldehyde)
* C=C(F)/C(CO)=P\Cl.F, barrier 220 ± 3 kJ/mol; ΔE = 24 ± 3 kJ/mol  (loss of hydrogen fluoride)
* C=C(F)/C(CO)=P/Cl.F, barrier 230 ± 3 kJ/mol; ΔE = 14 ± 3 kJ/mol  (loss of hydrogen fluoride)
* OCC1(PCl)CC1(F)F, barrier 290 ± 9 kJ/mol; ΔE = 16 ± 3 kJ/mol